Calculated reactions (gas phase, electronic energies; ±2 kJ/mol)

**OC(=S)C/N=C/Cl**

| product | barrier (kJ/mol) | kind |
|---|---|---|
| O=C(S)C/N=C/Cl | 122 | [1,3] hydrogen shift |
| O[C@]12CN1[C@H](Cl)S2 | 190 |  |
| O/C(S)=C\N=C\Cl | 240 | [1,3] hydrogen shift |